[R]C1CO1 with azide ion: calculated barriers against R (gas phase, electronic energies; relative to the pair in contact; lowest routes found; machine-learned potential, ±2 kJ/mol)

R = ethynyl: C#CC1CO1.[N-]=[N+]=[N-] → C#CC([O-])CN=[N+]=[N-]

barrier, kJ/mol
CN(C)C1CO1.[N-]=[N+]=[N-] → CN(C)C([O-])CN=[N+]=[N-]: 67
ClCC1CO1.[N-]=[N+]=[N-] → [N-]=[N+]=NCC([O-])CCl: 74
C#CC1CO1.[N-]=[N+]=[N-] → C#CC([O-])CN=[N+]=[N-]: 75
C1CO1.[N-]=[N+]=[N-] → [N-]=[N+]=NCC[O-]: 80
FCC1CO1.[N-]=[N+]=[N-] → [N-]=[N+]=NCC([O-])CF: 81